Computed reactions, easiest found (gas phase, no zero-point energy; relative to separate molecules; products apart, ions in contact; closed-shell steps only)

reactant: CC(=S)/N=C1/CCN1O
product: C/C(S)=N/C12CCN1O2
reaction energy: +17.9 ± 0.6 kcal/mol
barrier: 35.3 ± 0.6 kcal/mol

reactant: CC(=S)/N=C1/CCN1O
product: C/C(=N/C1=NCC1)SO
reaction energy: -17.2 ± 0.6 kcal/mol
barrier: 51.4 ± 0.7 kcal/mol

reactant: CC(=S)/N=C1/CCN1O
product: C=C.CC(=S)N=C=NO
reaction energy: +37.7 ± 0.6 kcal/mol
barrier: 60.4 ± 0.6 kcal/mol

reactant: CC(=S)/N=C1/CCN1O
product: CC(=S)/N=C1/CC[NH+]1[O-]
reaction energy: +31.7 ± 0.6 kcal/mol
barrier: 64.3 ± 0.7 kcal/mol

* * *

reactant: C=CC=C.O=P(O)(O)OC[SiH3]
product: C=CCCOP(=O)(O)OC[SiH3]
reaction energy: -10.0 ± 0.8 kcal/mol
barrier: 33.6 ± 0.8 kcal/mol

reactant: C=CC=C.O=P(O)(O)OC[SiH3]
product: C/C=C/C[SiH2]COP(=O)(O)O
reaction energy: -31.5 ± 0.8 kcal/mol
barrier: 52.8 ± 0.8 kcal/mol

reactant: C=CC=C.O=P(O)(O)OC[SiH3]
product: C=CCC[SiH2]COP(=O)(O)O
reaction energy: -27.9 ± 0.8 kcal/mol
barrier: 59.2 ± 0.8 kcal/mol

* * *

reactant: C=C(Cl)[C@@H]1OCC[C@H]1C
product: C=CCCO/C=C(/C)Cl
reaction energy: +18.9 ± 0.6 kcal/mol
barrier: 59.5 ± 0.6 kcal/mol

reactant: C=C(Cl)[C@@H]1OCC[C@H]1C
product: C#C[C@@H]1OCC[C@H]1C.Cl
reaction energy: +33.8 ± 0.6 kcal/mol
barrier: 71.6 ± 0.6 kcal/mol

reactant: C=C(Cl)[C@@H]1OCC[C@H]1C
product: C=C(Cl)CC(C)CC=O
reaction energy: -0.3 ± 0.6 kcal/mol
barrier: 74.9 ± 2.1 kcal/mol

reactant: C=C(Cl)[C@@H]1OCC[C@H]1C
product: C=C=C1OCCC1C.Cl
reaction energy: +29.8 ± 0.6 kcal/mol
barrier: 77.7 ± 0.6 kcal/mol

reactant: C=C(Cl)[C@@H]1OCC[C@H]1C
product: C=C[C@@H](C)[C@@H](O)C(=C)Cl
reaction energy: +10.6 ± 0.6 kcal/mol
barrier: 83.5 ± 0.6 kcal/mol

reactant: C=C(Cl)[C@@H]1OCC[C@H]1C
product: C=C(Cl)/C=C(\C)CCO
reaction energy: +9.4 ± 0.6 kcal/mol
barrier: 86.3 ± 0.6 kcal/mol

* * *

reactant: COC([O-])(O)/C=C/CCl
product: CO.O=C([O-])/C=C/CCl
reaction energy: -27.3 ± 0.7 kcal/mol
barrier: 8.2 ± 0.6 kcal/mol

reactant: COC([O-])(O)/C=C/CCl
product: C=CC(O)C(=O)OC.[Cl-]
reaction energy: -25.3 ± 0.6 kcal/mol
barrier: 15.6 ± 0.6 kcal/mol

reactant: COC([O-])(O)/C=C/CCl
product: C=CCCl.COC(=O)[O-]
reaction energy: -21.7 ± 0.6 kcal/mol
barrier: 32.5 ± 0.7 kcal/mol

* * *

reactant: CC(=C=O)C(C)NN
product: CC1=C([O-])[NH2+]NC1C
reaction energy: +4.4 ± 0.6 kcal/mol
barrier: 5.4 ± 0.6 kcal/mol

reactant: CC(=C=O)C(C)NN
product: C/C(=C\[O-])C(C)[NH+]=N
reaction energy: +28.0 ± 2.1 kcal/mol
barrier: 41.5 ± 0.6 kcal/mol

reactant: CC(=C=O)C(C)NN
product: C=CNN.CC#CO
reaction energy: +50.8 ± 0.6 kcal/mol
barrier: 58.1 ± 0.6 kcal/mol

reactant: CC(=C=O)C(C)NN
product: CC1=C(O)N(N)C1C
reaction energy: +8.3 ± 0.6 kcal/mol
barrier: 62.8 ± 0.6 kcal/mol

* * *

reactant: CB(C)N=C=N.O=C(O)N1C=NN1
product: CB(C)N(C#N)C1NNN1C(=O)O
reaction energy: -18.5 ± 0.9 kcal/mol
barrier: 22.5 ± 0.9 kcal/mol

reactant: CB(C)N=C=N.O=C(O)N1C=NN1
product: CB(C)/N=C(/N)N1N=CN1C(=O)O
reaction energy: -19.8 ± 0.9 kcal/mol
barrier: 38.2 ± 0.9 kcal/mol

reactant: CB(C)N=C=N.O=C(O)N1C=NN1
product: CB(C)N=C=NC(O)(O)N1C=NN1
reaction energy: +3.2 ± 0.9 kcal/mol
barrier: 39.8 ± 0.9 kcal/mol

* * *

reactant: CC#CO/N=C(\C)CC
product: CC/C(C)=N/C(C)=C=O
reaction energy: -57.0 ± 0.6 kcal/mol
barrier: 21.1 ± 2.1 kcal/mol

* * *

reactant: C=C(F)C#C[C@@H]1C[C@@H]1N
product: C=C(F)C=C=CCC=N
reaction energy: -12.6 ± 0.6 kcal/mol
barrier: 30.5 ± 0.6 kcal/mol

reactant: C=C(F)C#C[C@@H]1C[C@@H]1N
product: NC1CC=C=C=C(F)C1
reaction energy: +7.3 ± 0.6 kcal/mol
barrier: 62.9 ± 0.8 kcal/mol

reactant: C=C(F)C#C[C@@H]1C[C@@H]1N
product: NC1C=C=C=C(F)CC1
reaction energy: +6.4 ± 0.6 kcal/mol
barrier: 67.2 ± 2.1 kcal/mol

reactant: C=C(F)C#C[C@@H]1C[C@@H]1N
product: C=C(F)C#CC(=C)CN
reaction energy: -7.1 ± 0.6 kcal/mol
barrier: 67.8 ± 0.7 kcal/mol

reactant: C=C(F)C#C[C@@H]1C[C@@H]1N
product: CC(F)=C=C=C1CC1N
reaction energy: +17.5 ± 0.6 kcal/mol
barrier: 74.3 ± 0.6 kcal/mol

* * *

reactant: C[C@@H]1CC[C@@H](O)[C@@]1(C)S
product: CCCCC(O)C(C)=S
reaction energy: +12.6 ± 0.6 kcal/mol
barrier: 69.0 ± 0.6 kcal/mol

reactant: C[C@@H]1CC[C@@H](O)[C@@]1(C)S
product: CC(=S)C(C)CCCO
reaction energy: +16.6 ± 0.6 kcal/mol
barrier: 75.3 ± 0.6 kcal/mol

reactant: C[C@@H]1CC[C@@H](O)[C@@]1(C)S
product: C.C[C@@H]1CC[C@@H](O)C1=S
reaction energy: +15.5 ± 0.6 kcal/mol
barrier: 88.7 ± 2.1 kcal/mol

* * *

reactant: C=CC(C)(C=C)/C=N/C
product: C=C[C@@]1(C)[C@H](C)[C@@H]1N=C
reaction energy: +4.7 ± 0.6 kcal/mol
barrier: 51.4 ± 0.6 kcal/mol

reactant: C=CC(C)(C=C)/C=N/C
product: C=C[C@@]1(C)[C@@H](C)[C@@H]1N=C
reaction energy: +4.3 ± 0.6 kcal/mol
barrier: 61.3 ± 0.6 kcal/mol

reactant: C=CC(C)(C=C)/C=N/C
product: C#C.C=C/C(C)=C/NC
reaction energy: +36.0 ± 0.6 kcal/mol
barrier: 64.0 ± 0.6 kcal/mol

reactant: C=CC(C)(C=C)/C=N/C
product: C#C.C/C=C(C)\C=N\C
reaction energy: +31.5 ± 0.6 kcal/mol
barrier: 70.4 ± 0.6 kcal/mol

reactant: C=CC(C)(C=C)/C=N/C
product: C/N=C/C1(C)C=CCC1
reaction energy: -20.4 ± 0.6 kcal/mol
barrier: 102.6 ± 0.7 kcal/mol

* * *

reactant: OCON/C(F)=N\O
product: N=C(F)NO.O=CO
reaction energy: -48.9 ± 0.6 kcal/mol
barrier: 27.4 ± 2.1 kcal/mol

reactant: OCON/C(F)=N\O
product: N=C(F)N=O.OCO
reaction energy: -9.6 ± 2.1 kcal/mol
barrier: 34.6 ± 2.1 kcal/mol

reactant: OCON/C(F)=N\O
product: C=O.O/N=C(/F)NO
reaction energy: +16.4 ± 0.6 kcal/mol
barrier: 56.5 ± 0.6 kcal/mol

reactant: OCON/C(F)=N\O
product: ONC1(F)NOCO1
reaction energy: -9.7 ± 0.6 kcal/mol
barrier: 56.6 ± 0.6 kcal/mol

reactant: OCON/C(F)=N\O
product: N/C(F)=N\O.O=CO
reaction energy: -55.0 ± 0.6 kcal/mol
barrier: 57.8 ± 0.6 kcal/mol

* * *

reactant: C#CCCOP(=O)(O)O
product: C#CC=C.O=P(O)(O)O
reaction energy: +14.0 ± 0.6 kcal/mol
barrier: 45.5 ± 0.7 kcal/mol

reactant: C#CCCOP(=O)(O)O
product: C#CCCOP(=O)([O-])[OH2+]
reaction energy: +33.4 ± 0.6 kcal/mol
barrier: 47.0 ± 0.6 kcal/mol

reactant: C#CCCOP(=O)(O)O
product: O[PH]1(O)OC=C=CCO1
reaction energy: +60.2 ± 0.6 kcal/mol
barrier: 87.1 ± 0.6 kcal/mol